[R]CC(O)(Cl)C#N: calculated barriers against R (gas phase, no zero-point energy; products apart; closed-shell steps only; lowest routes found; machine-learned potential)

R = fluoro: N#CC(O)(Cl)CF → O=C(Cl)CF.[C-]#[NH+]

| R | barrier (kcal/mol) | reaction energy (kcal/mol) |
|---|---|---|
| fluoro | 67.3 ± 0.5 | 20.7 ± 0.5 |
| difluoromethyl | 66.4 ± 0.6 | 19.3 ± 0.6 |
| isopropenyl | 65.5 ± 0.6 | 19.6 ± 0.6 |
| cyanomethyl | 62.9 ± 0.6 | 19.6 ± 0.6 |
| H | 62.9 ± 0.4 | 19.8 ± 0.4 |
| phenoxy | 65.1 ± 0.9 | 21.1 ± 0.9 |